Addition: 15 computed examples (gas phase, no zero-point energy; relative to separate molecules; closed-shell steps only; ±4 kJ/mol)

(barrier, reaction energy; kJ/mol)
- N#CSNCl.O/C=N\C=C/S → N=C(O/C=N\C=C/S)SNCl: 225, -48
- N=C/C(Cl)=C/O.[C-]#[N+]CC=C=O → [C-]#[N+]CCC(=O)C(Cl)(C=N)C=O: 112, -113
- C=CCPC=C.N=C1OC1(O)P → C=CCPCCPC1(O)OC1=N: 192, -113
- CC(C)C(=O)S.CC(F)(S)CS → CC(C)[C@](O)(S)SC[C@@](C)(F)S: 155, -14
- C#CCN=C.C/C(N)=C/CS → C#C/C=N\C[C@H](CS)[C@H](C)N: 146, -74
- C=CC(F)P.N=C(N)CS → C[C@H](SCC(=N)N)[C@H](F)P: 198, -104
- C=C(O)CCP.CSC(=O)C=O → C=C(CCP)OC(O)(C=O)SC: 169, -1
- CC(C)C(=O)S.CC(F)(S)CS → CC(C)[C@](O)(S)S[C@@](C)(F)CS: 179, -3
- C/C(N)=C(\F)Br.NC1=CC(F)N1 → CC(=N)[C@](F)(Br)[C@@]1(N)C[C@H](F)N1: 101, -145
- CC(C)C(=O)S.CC(F)(S)CS → CC(C)[C@H](S)OSC[C@@](C)(F)S: 398, 56
- C/C=C(\S)OC.CB(C)CCS → CCC(S)(OC)SCCB(C)C: 152, -86
- CCC(C)=N.ClC1=CCC=C1 → C/C=C(/C)NC1(Cl)C=CCC1: 173, -59
- N=CCC(=N)F.NCC1=CNC1 → N=C(F)CCNC1(CN)C=NC1: 174, -99
- N#CC1CN1.O=NC#CO → N#C[C@H]1N[C@H]1[C@@H](O)C#[N+][O-]: 118, -245
- N#CC1CN1.O=NC#CO → N=C(C(=C=O)N=O)C1CN1: 5, -233